Loss of bromomethane: 4 computed examples (electronic energies, gas phase; relative to separate molecules; closed-shell steps only; from a machine-learned potential, ±3 kJ/mol)

(barrier; kJ/mol)
- CO[C@H]1N(C)[C@]1(Br)CN → CBr.COC1N=C1CN: 254
- Br.CC(=O)NC1CCC1 → CBr.NC1CCC1.[C-]#[O+]: 372
- C=NC(Br)(C#N)OC → C=NC(=O)C#N.CBr: 282
- Br.CCNC(C)=O → CBr.CCN.[C-]#[O+]: 372